Isomers by computed energy, eV (electronic energies, gas phase; best shapes found; ±0.03 eV)

| isomer | energy |
|---|---|
| COP(=O)(OC)OCF | 0.00 |
| COP1(O)(OCF)CO1 | 1.99 |
| COP1(O)(OC)OC1F | 2.04 |

| isomer | energy |
|---|---|
| CCC(C)C(=O)SC | 0.00 |
| CC/C(C)=C(/O)SC | 0.85 |
| [CH2-]/[S+]=C(/O)C(C)CC | 2.57 |

| isomer | energy |
|---|---|
| COC(=O)CC(C)=S | 0.00 |
| C=C(S)CC(=O)OC | 0.14 |
| COC1CC(=S)CO1 | 0.80 |
| C=C1CC(O)(OC)S1 | 1.04 |

| isomer | energy |
|---|---|
| CC1C=CC(=O)N1C | 0.00 |
| Cc1ccc(O)n1C | 0.42 |
| CC1=[N+](C)C([O-])=CC1 | 1.19 |
| CC1C=C([O-])[N+](C)=C1 | 1.44 |
| CC1=CC=C([O-])[NH+]1C | 1.52 |
| CC1C=C=C(O)N1C | 2.51 |

| isomer | energy |
|---|---|
| CC(C=N)(CCl)OC(=N)S | 0.00 |
| CC1(CCl)CNNC(=S)O1 | 0.26 |
| C/C(=C\NNC(=O)S)CCl | 0.27 |
| CC1(CCl)CNN=C(S)O1 | 0.30 |
| C/C(=C\Cl)CNNC(=O)S | 0.34 |
| C/C(=C/Cl)CNNC(=O)S | 0.38 |
| C=C(CCl)CNNC(=O)S | 0.39 |
| CC(O)(CCl)CNN=C=S | 0.69 |

| isomer | energy |
|---|---|
| CSC1CC(=O)OC1=O | 0.00 |
| O=C1O[C@@]2(O)CS[C@@H]1C2 | 0.20 |
| CSC1=C(O)OC(=O)C1 | 0.74 |
| CSC1C=C(O)OC1=O | 0.90 |
| CSC(=C=O)CC(=O)O | 0.95 |
| CSC(C=C=O)C(=O)O | 1.06 |